Loss of water: 15 computed examples (gas phase, electronic energies; products apart; closed-shell steps only)

barrier, reaction energy in kJ/mol
C/C=C(/O)NO>>C=CC(=N)O.O  157 ± 9  -152 ± 2
CC(C)C(C)(O)NS>>C/C(=N\S)C(C)C.O  236 ± 2  30 ± 2
C/C=C(/CC)C(=O)O>>C=CC(=C=O)CC.O  262 ± 2  151 ± 1
CC1=C(C)C(O)C(=O)C1>>CC1=CC(=O)C=C1C.O  279 ± 2  52 ± 2
CC1=CC[C@@]1(O)[C@H](C)O>>CC1=CCC(=O)C1C.O  265 ± 2  -99 ± 2
CN/C(C)=C(O)/N=C(\C)N>>C=C(N)N=C=C(C)NC.O  247 ± 3  159 ± 3
NC#C[C@@]1(O)N[C@@]1(N)CO>>NC#CC1=NC1(N)CO.O  271 ± 3  69 ± 3
CCN(O)C(C)SN(C)C=O>>C/C=N/C(C)SN(C)C=O.O  236 ± 3  -118 ± 3
C=C(OC(O)F)N(C)O>>C=NC(=C)OC(O)F.O  280 ± 3  -98 ± 3
CC(C)C(C)(O)NS>>C/C(=N/S)C(C)C.O  231 ± 2  34 ± 2
CCN(O)C(C)SN(C)C=O>>CC/N=C(\C)SN(C)C=O.O  262 ± 3  -118 ± 3
CC1(C)O[C@@H](N)CN[C@H]1O>>CC1(C)C=NCC(N)O1.O  254 ± 3  52 ± 3
C[C@@]1(Br)N[C@]1(O)CF>>CC1(Br)N=C1CF.O  261 ± 2  95 ± 3
C[C@@]1(O)C[C@@H](Br)O1>>CC1=CC(Br)O1.O  309 ± 2  116 ± 2
C=C(Cl)C1=C(C)C1O>>C=C(Cl)C1=CC1=C.O  277 ± 2  96 ± 2